Isomers, calculated energies in kcal/mol (electronic energies, gas phase; best shapes found; machine-learned potential)

isomer,energy
CC1=C(N)CN=C1F,0.0
Cc1c(N)c[nH]c1F,3.8 ± 0.6
CC1=C(F)NCC1=N,7.6 ± 0.6
CC1=C(N)C=NC1F,10.4 ± 0.6

---

isomer,energy
C=NC(=N)CCC(=O)CCS,0.0
C=NC1=NOC(CCS)CC1,32.4 ± 0.8
C=N/C(CC/C=C/CS)=N/O,43.0 ± 0.8
C=N/C(C/C=C/CCS)=N/O,43.5 ± 0.8
C=NC(C/C=C/CCS)N=O,63.5 ± 0.8

---

isomer,energy
FC1CCNSC1,0.0
FCC1CCNS1,1.0 ± 0.5
NCCC(=S)CF,7.0 ± 0.5
C=NSC(C)CF,12.6 ± 0.5
C=CSNCCF,19.5 ± 0.5
F/C=C/CCNS,21.9 ± 0.5

---

isomer,energy
O=CNC(=O)CCO,0.0
O=C(CCO)/N=C\O,8.3 ± 0.6
O=C(CCO)/N=C/O,12.5 ± 0.6
C=NOCCC(=O)O,43.6 ± 0.6
O=C1CCON1CO,45.7 ± 0.6

---

isomer,energy
CC(Cl)CC#N,0.0
[C-]#[N+]CC(C)Cl,22.7 ± 0.4
C[C@@H]1N=C[C@@H]1Cl,31.0 ± 0.4
C[C@@H](Cl)[C@H]1C=N1,43.6 ± 0.4
ClCCC1C=N1,45.9 ± 0.4

---

isomer,energy
SCc1ccno1,0.0
N=C1C/C(=C\S)O1,1.2 ± 0.5
S/C=C1\C=CNO1,26.7 ± 0.5
N=C/C=C(\[O-])C=[SH+],33.3 ± 2.1
S=CC1C=CNO1,37.3 ± 0.5
[SH+]=CC1=CC[N-]O1,66.5 ± 2.1